[1,5] hydrogen shift, calculated (gas phase, electronic energies; closed-shell steps only; from a machine-learned potential)

barrier, reaction energy in kJ/mol
CO/C(C(O)=C=N)=C(\C)N → CO/C(=C(\O)C#N)C(C)N: 190 ± 3, -100 ± 3
CC1=C(Br)CCC=C1 → CC1=CC=CCC1Br: 188 ± 3, -12 ± 2
CC#CC(=O)C(O)CO → C=C=C=C(O)C(O)CO: 265 ± 2, 80 ± 2
NC(F)C#CN=S → NC(F)=C=C=NS: 184 ± 9, -81 ± 9
CC/C(C)=C(O)\C(=C\O)CF → C/C=C(C)/C(O)=C(\CO)CF: 167 ± 3, 15 ± 3
C=C(C)C#CC(C)F → CC(C)=C=C=C(C)F: 285 ± 2, 26 ± 2